Computed activation energies (gas phase, no zero-point energy; relative to separate molecules)

product, barrier (kcal/mol)

From C=COC.CC(=O)CCN=C=S
COC(C)O/C(C)=C\CN=C=S	33.0 ± 0.8
COC(C)C(=S)/N=C/CC(C)=O	43.3 ± 0.8
COCCO/C(C)=C\CN=C=S	48.8 ± 0.8
C=C(CCN=C=S)OCCOC	49.4 ± 0.8
CO[C@H](C)[C@@H](CC(C)=O)N=C=S	74.0 ± 2.2